Computed reactions, easiest found (gas phase, electronic energies; products apart; ±0.6 kcal/mol)

CC(O)(F)CC(N)N
* C=C(O)CC(N)N.F, reaction energy +26.2 kcal/mol, Ea = 45.3 kcal/mol
* CC(=O)CC(N)N.F, reaction energy +13.1 kcal/mol, Ea = 47.0 kcal/mol
* CC(O)(F)CC=N.N, reaction energy +18.3 kcal/mol, Ea = 61.8 kcal/mol
* C/C(F)=C\C(N)N.O, reaction energy +29.8 kcal/mol, Ea = 84.8 kcal/mol
* C.NC(N)CC(=O)F, reaction energy +8.4 kcal/mol, Ea = 92.4 kcal/mol